Calculated reaction energies (gas phase, electronic energies; relative to separate molecules; products apart, ions in contact; closed-shell steps only; from a machine-learned potential)

From C/C=C(\C)[C@@H]1C(=O)S[Si@H]1C
  CC/C(C)=C1\C(=O)S[SiH]1C   ΔE -5 ± 1 kcal/mol
From CCOOO/C(C)=C(\C)S
  CC(=O)C(C)=[SH+].CCO[O-]   ΔE -11 ± 2 kcal/mol
  CCOOC(C)(S)C(C)=O   ΔE -61 ± 1 kcal/mol
From CC(Cl)CSS
  CC(CCl)SS   ΔE 0 ± 1 kcal/mol
  C/C=C\SS.Cl   ΔE +20 ± 1 kcal/mol
  C/C=C/SS.Cl   ΔE +19 ± 1 kcal/mol
  C=CCSS.Cl   ΔE +22 ± 1 kcal/mol
  C=CC.SSCl   ΔE +28 ± 1 kcal/mol
  CC(Cl)C=S.S   ΔE +26 ± 1 kcal/mol
  SSCCCCl   ΔE +2 ± 1 kcal/mol
From CC1CP1O.O=C1NCCN1
  CC1CP1OC(=O)NCCN   ΔE -5 ± 1 kcal/mol
  CC1CNCCNC(=O)P1O   ΔE -13 ± 1 kcal/mol
From CCC#CC(=N)C(C)=O
  CC=C=C=C(N)C(C)=O   ΔE +3 ± 1 kcal/mol
  CC(=O)C(N)=C=C1CC1   ΔE +16 ± 1 kcal/mol
  C=C(O)C(=N)C#CCC   ΔE +4 ± 1 kcal/mol
From C=C=C1CC1=N.CC1NC(=O)S1
  C=C[C@@]1(OC2=N[C@@H](C)S2)CC1=N   ΔE -16 ± 1 kcal/mol
  C/C(OC1=NC(C)S1)=C1/CC1=N   ΔE -12 ± 1 kcal/mol
  C=C1O[C@@]2(NC3=C1C3)N[C@@H](C)S2   ΔE -1 ± 1 kcal/mol
  CC1N=C(OC/C=C2\CC2=N)S1   ΔE -8 ± 1 kcal/mol
  C=C(O[C@@H]1N[C@H](C)S1)C1=CC1=N   ΔE +2 ± 1 kcal/mol